Lowest calculated barriers found (gas phase, no zero-point energy; products apart)

{"reactant": "N[C@@]1(F)C=N[C@](F)(Br)C1", "reactions_kj_mol": [{"product": "F.N=C1C=NC(F)(Br)C1", "barrier": 174, "reaction_energy": 50, "error": 3, "type": "loss of hydrogen fluoride"}, {"product": "C=NC(F)(Br)CC(=N)F", "barrier": 357, "reaction_energy": 56, "error": 3}, {"product": "CC(F)(Br)/N=C\\C(=N)F", "barrier": 439, "reaction_energy": 67, "error": 3}]}

{"reactant": "N=C(C=C=O)N=O", "reactions_kj_mol": [{"product": "N=C1C2C(=O)ON12", "barrier": 124, "reaction_energy": 66, "error": 9}, {"product": "NC(=C=C=O)N=O", "barrier": 247, "reaction_energy": 40, "error": 9, "type": "[1,3] hydrogen shift"}, {"product": "O=C1OC1C1=NN1", "barrier": 317, "reaction_energy": 96, "error": 9}, {"product": "C=C=O.N#CN=O", "barrier": 326, "reaction_energy": 137, "error": 9, "type": "loss of ketene"}, {"product": "N=C(C#CO)N=O", "barrier": 420, "reaction_energy": 160, "error": 2}]}

{"reactant": "BC1=CC(B)OC=C1Cl", "reactions_kj_mol": [{"product": "B/C=C/C(B)=C(/Cl)C=O", "barrier": 97, "reaction_energy": 2, "error": 3, "type": "ring opening"}, {"product": "BC1=CC(=[BH2-])[O+]=CC1Cl", "barrier": 160, "reaction_energy": 13, "error": 3, "type": "hydrogen shift"}, {"product": "BC1=CC(B)=C(Cl)CO1", "barrier": 162, "reaction_energy": -47, "error": 3, "type": "[1,5] hydrogen shift"}, {"product": "B[C@@H]1C=C2B[C@]2(Cl)CO1", "barrier": 281, "reaction_energy": 121, "error": 3}]}

{"reactant": "COC1=CC(Cl)(CF)C1", "reactions_kj_mol": [{"product": "C=C(/C=C(/Cl)CF)OC", "barrier": 145, "reaction_energy": -7, "error": 3, "type": "ring opening"}, {"product": "COC1=CC(CF)=C1.Cl", "barrier": 218, "reaction_energy": 244, "error": 3, "type": "loss of hydrogen chloride"}, {"product": "COC1=CCC(F)(Cl)C1", "barrier": 325, "reaction_energy": -99, "error": 3}]}

{"reactant": "O/C=C\\OC1CO1", "reactions_kj_mol": [{"product": "OCC1OC=CO1", "barrier": 133, "reaction_energy": -76, "error": 1}, {"product": "OC1C=[O+][CH-]CO1", "barrier": 268, "reaction_energy": 95, "error": 2, "type": "[1,4] shift of a group"}, {"product": "O=CCOC1CO1", "barrier": 320, "reaction_energy": -15, "error": 1}]}

{"reactant": "NC1(C(F)=S)C=CCC1", "reactions_kj_mol": [{"product": "N[C@@]12CC=C[C@@H]1[C@]2(F)S", "barrier": 194, "reaction_energy": 70, "error": 3}, {"product": "F[C@@]1(S)N[C@@]12C=CCC2", "barrier": 208, "reaction_energy": 69, "error": 3}, {"product": "FC=S.NC1=CC=CC1", "barrier": 215, "reaction_energy": 91, "error": 3}, {"product": "C/C=C\\C=C(\\N)C(F)=S", "barrier": 309, "reaction_energy": 32, "error": 9}, {"product": "FC(=S)[C@@]12CCC[C@@H]1N2", "barrier": 333, "reaction_energy": 22, "error": 3}]}